Computed reactions, easiest found (gas phase, electronic energies; reactants and products apart)

From N#CCC=O.S
1. N#CCC(O)S; barrier 155 ± 2 kJ/mol, ΔE = -61 ± 2 kJ/mol  (addition)
2. N=C(S)CC=O; barrier 214 ± 2 kJ/mol, ΔE = -33 ± 2 kJ/mol  (addition)
3. O=CC[C]NS; barrier 250 ± 2 kJ/mol, ΔE = 183 ± 2 kJ/mol  (addition)

From CC(C)(C)CC#N.S
1. CC(C)(C)CC(=N)S; barrier 206 ± 2 kJ/mol, ΔE = -12 ± 2 kJ/mol  (addition)
2. CC(C)(C)C[C]NS; barrier 250 ± 2 kJ/mol, ΔE = 204 ± 2 kJ/mol  (addition)
3. CC(C)(C)C/C=N/S; barrier 287 ± 9 kJ/mol, ΔE = 43 ± 2 kJ/mol  (addition)

From CCCC#N.S
1. CCCC(=N)S; barrier 201 ± 2 kJ/mol, ΔE = -19 ± 2 kJ/mol  (addition)
2. CCC[C]NS; barrier 250 ± 2 kJ/mol, ΔE = 203 ± 2 kJ/mol  (addition)

From CCC#N.S
1. CCC(=N)S; barrier 203 ± 1 kJ/mol, ΔE = -19 ± 2 kJ/mol  (addition)
2. CC[C]NS; barrier 247 ± 2 kJ/mol, ΔE = 203 ± 1 kJ/mol  (addition)

From N#CCOc1ccccc1.S
1. N=C(S)COc1ccccc1; barrier 206 ± 3 kJ/mol, ΔE = -41 ± 3 kJ/mol  (addition)
2. N#CCOC1=CC=CC(S)C1; barrier 230 ± 3 kJ/mol, ΔE = 47 ± 3 kJ/mol  (addition)
3. N#CCOC1=CC=CCC1S; barrier 239 ± 3 kJ/mol, ΔE = 50 ± 3 kJ/mol  (addition)
4. N#CCO[C@H]1C=C[C@H](S)C=C1; barrier 243 ± 4 kJ/mol, ΔE = 69 ± 3 kJ/mol  (addition)

From N#CCc1ccncc1.S
1. N=C(S)Cc1ccncc1; barrier 206 ± 3 kJ/mol, ΔE = -30 ± 3 kJ/mol  (addition)
2. N#CCC1(S)C=CN=CC1; barrier 244 ± 3 kJ/mol, ΔE = 49 ± 3 kJ/mol  (addition)
3. N#CCC1=CC=NC(S)C1; barrier 250 ± 3 kJ/mol, ΔE = 45 ± 3 kJ/mol  (addition)
4. SN[C]Cc1ccncc1; barrier 253 ± 3 kJ/mol, ΔE = 193 ± 3 kJ/mol  (addition)
5. N#CCC1=CC=NCC1S; barrier 255 ± 3 kJ/mol, ΔE = 40 ± 3 kJ/mol  (addition)

From BO.N#CCOc1ccccc1
1. N#CCO[C@@H]1C=CC=C[C@H]1BO; barrier 160 ± 4 kJ/mol, ΔE = 10 ± 4 kJ/mol  (addition)
2. N#CCO[C@H]1C=C[C@H](BO)C=C1; barrier 185 ± 4 kJ/mol, ΔE = 17 ± 4 kJ/mol  (addition)
3. N#CCOC1=CCC=CC1BO; barrier 198 ± 4 kJ/mol, ΔE = -4 ± 4 kJ/mol  (addition)
4. N#CCOC1=CC(BO)C=CC1; barrier 198 ± 4 kJ/mol, ΔE = -1 ± 4 kJ/mol  (addition)
5. BOC1C=C(OCC#N)C=CC1; barrier 253 ± 4 kJ/mol, ΔE = 77 ± 4 kJ/mol  (addition)

From BO.CCCC#N
1. CCC/C=N/BO; barrier 87 ± 2 kJ/mol, ΔE = -115 ± 2 kJ/mol  (addition)
2. BN=C(O)CCC; barrier 120 ± 2 kJ/mol, ΔE = -1 ± 2 kJ/mol
3. CCCC(=N)BO; barrier 173 ± 2 kJ/mol, ΔE = -59 ± 2 kJ/mol  (addition)
4. CCC(BO)C#N.[H][H]; barrier 184 ± 2 kJ/mol, ΔE = 12 ± 2 kJ/mol
5. N#CCCCBO.[H][H]; barrier 188 ± 2 kJ/mol, ΔE = 16 ± 2 kJ/mol
6. BOC(=N)CCC; barrier 215 ± 2 kJ/mol, ΔE = -6 ± 2 kJ/mol  (addition)

From BO.N#CCC1CCC1
1. OB/N=C/CC1CCC1; barrier 88 ± 3 kJ/mol, ΔE = -114 ± 3 kJ/mol  (addition)
2. N=C(BO)CC1CCC1; barrier 176 ± 3 kJ/mol, ΔE = -46 ± 3 kJ/mol  (addition)
3. N#CC(BO)C1CCC1.[H][H]; barrier 190 ± 3 kJ/mol, ΔE = 3 ± 3 kJ/mol
4. BOC(=N)CC1CCC1; barrier 212 ± 3 kJ/mol, ΔE = -5 ± 3 kJ/mol  (addition)

From BO.CS(=O)(=O)CC#N
1. CS(=O)(=O)C/C=N/BO; barrier 85 ± 3 kJ/mol, ΔE = -130 ± 3 kJ/mol  (addition)
2. C[SH](=O)(CC#N)OBO; barrier 126 ± 3 kJ/mol, ΔE = 41 ± 3 kJ/mol  (addition)
3. BOC.N#CCS(=O)O; barrier 324 ± 3 kJ/mol, ΔE = 66 ± 3 kJ/mol

From BO.N#CC[N+](=O)[O-]
1. N#CC[NH+]([O-])OBO; barrier 120 ± 2 kJ/mol, ΔE = -146 ± 2 kJ/mol  (addition)
2. N#CCN(O)OBO; barrier 120 ± 3 kJ/mol, ΔE = -209 ± 2 kJ/mol  (addition)
3. BO[N+]([O-])(O)CC#N; barrier 193 ± 2 kJ/mol, ΔE = 139 ± 2 kJ/mol

From BO.CP(C)CC#N
1. CP(C)C/C=N/BO; barrier 86 ± 2 kJ/mol, ΔE = -114 ± 2 kJ/mol  (addition)
2. BN=C(O)CP(C)C; barrier 123 ± 2 kJ/mol, ΔE = 4 ± 2 kJ/mol
3. CP(C)CC(=N)BO; barrier 174 ± 2 kJ/mol, ΔE = -49 ± 2 kJ/mol  (addition)
4. BOC(=N)CP(C)C; barrier 214 ± 2 kJ/mol, ΔE = -1 ± 2 kJ/mol  (addition)
5. CP1C[NH+]=C([BH2-]O)C1; barrier 330 ± 2 kJ/mol, ΔE = 6 ± 2 kJ/mol